Calculated reaction energies (gas phase, no zero-point energy; products apart; closed-shell steps only; from a machine-learned potential)

reaction, reaction energy (kcal/mol)
C#CCC1=CCCC1 >> C=C1CC12C=CCC2  5.3 ± 0.3
C#CCC1=CCCC1 >> C1=CC2CCCC2=C1  -26.9 ± 0.3
C#CCC1=CCCC1 >> C1=CC1C1=CCCC1  20.1 ± 0.3
ClCC1CCC=C1C1CC1 >> C=CCC1=CCCC1CCl  -4.8 ± 0.7
ClCC1CCC=C1C1CC1 >> C=C(C)C1=CCCC1CCl  -11.9 ± 0.7
ClCC1CCC=C1C1CC1 >> CC/C=C1/C=CCC1CCl  -10.9 ± 0.7
CCC(C)=C(C)C >> C=C(C)/C(C)=C\C.[H][H]  33.8 ± 0.3
CCC(C)=C(C)C >> C[C@@H]1[C@H](C)C1(C)C  6.9 ± 0.3
CCC(C)=C(C)C >> C.C=C(C)C(=C)C  16.0 ± 0.3
CCC(C)=C(C)C >> C/C=C(\C)C(C)C  0.0 ± 0.3
CCC(C)=C(C)C >> C=C(CC)C(C)C  1.1 ± 0.3
CCC(C)=C(C)C >> CC(C)C1(C)CC1  6.2 ± 0.3
C[C@@H](CBr)[C@@H]1OC(=O)C=C1F >> C[C@@H](CBr)C(=O)[C@@H](F)C=C=O  22.3 ± 0.8
C[C@@H](CBr)[C@@H]1OC(=O)C=C1F >> C=CCBr.O=C1CC(F)=CO1  36.0 ± 0.8
C[C@@H](CBr)[C@@H]1OC(=O)C=C1F >> C/C(=C\C(F)=C/C(=O)O)CBr  3.9 ± 0.8
C[C@@H](CBr)[C@@H]1OC(=O)C=C1F >> CC(CBr)/C(O)=C(\F)C=C=O  30.0 ± 0.8
C[C@@H](CBr)[C@@H]1OC(=O)C=C1F >> C[C@@H](CBr)[C@@H]1OC(O)=C=C1F  54.3 ± 0.8
C[C@@H](CBr)[C@@H]1OC(=O)C=C1F >> CC(CBr)c1oc(O)cc1F  16.4 ± 0.8
C=NC#COC(C)SCC >> C=CSCC.C=NC=C=O  -14.5 ± 0.7
C=NC#COC(C)SCC >> CCS[C@@H](C)O[C@@]12[C]N1C2  26.4 ± 0.7
C=NC#COC(C)SCC >> C=[N+]=C=C([O-])CC.CC=S  -1.4 ± 0.7
FC(F)C1CCC=C1C(F)(F)F >> F.F/C=C1/CCC=C1C(F)(F)F  20.7 ± 0.8
FC(F)C1CCC=C1C(F)(F)F >> FC(F)(F)C1=CCC=C1.FCF  24.6 ± 0.8
FC(F)C1CCC=C1C(F)(F)F >> FC(F)[C@@H]1CC[C@H]2C(F)(F)[C@@]12F  29.9 ± 0.8
FC(F)C1CCC=C1C(F)(F)F >> FC(F)[C@@]12CC[C@@H]1[C@@H]2C(F)(F)F  31.1 ± 0.8
FC(F)C1CCC=C1C(F)(F)F >> F[C@@H]1CC[C@@H]2[C@H](F)[C@]12C(F)(F)F  16.3 ± 0.8
FC(F)C1CCC=C1C(F)(F)F >> F[C@@H]1C(C(F)(F)F)=CCC[C@@H]1F  4.1 ± 0.8
CCC(=O)OON=N >> CCC(=O)O.N#[N+][O-]  -72.9 ± 0.6
CCC(=O)OON=N >> CCC(=O)[OH+][O-].N#N  -8.2 ± 0.6
CCC(=O)OON=N >> CCC(=O)OO.N#N  -71.1 ± 0.6
CC(=N)C(=N)C(C)F >> C[C@@H](F)C1=N[C@@]1(C)N  28.3 ± 0.6
CC(=N)C(=N)C(C)F >> C.CC(F)C(=N)C#N  12.7 ± 0.6